[1,6] hydrogen shift, calculated barrier and reaction energy (electronic energies, gas phase; closed-shell steps only)

(barrier, reaction energy; kJ/mol)
CC(=O)NCO[O-] → C=C([O-])NCOO: 78 ± 2, 19 ± 2
NC1=NC[SiH2]N=C1C=C=S → NC1=[N+]=C[SiH2]N=C1/C=C/[S-]: 264 ± 3, 69 ± 3
NC1=C(N=C=C=S)CC1F → N=C1C(=[N+]=C=C[S-])CC1F: 135 ± 9, 28 ± 9
O=C1C=C(F)[C]N1 → OC1=CC(F)=C=N1: 263 ± 9, 162 ± 9
C=CC1=C(NS)CC(C)OC1 → C/C=C1\COC(C)C\C1=[NH+]\[S-]: 170 ± 9, -1 ± 3
CCCNC=C=CN=S → CCC[N-]C=C=CN=[SH+]: 157 ± 9, 133 ± 3